Ring closure (ring of 5), calculated barrier and reaction energy (gas phase, electronic energies; closed-shell steps only; from a machine-learned potential)

barrier, reaction energy in kJ/mol
BCOC(=O)N(C)[SiH3] → C[N+]1([SiH3])[BH2-]COC1=O: 71 ± 2, -48 ± 2
C=C=C(O)SC(=C)CCl → C=C1CC(CCl)=[S+][C-]1O: 120 ± 3, -10 ± 9
C/C=C/C(=N)CN → CC1C=C([NH-])C[NH2+]1: 186 ± 2, 150 ± 2
C=N[C]C1=CC1 → C1=NCC2CC=12: 201 ± 2, 58 ± 9
C=C(O/C(=C\F)CC)[SiH2]C → CC[C-]1[O+]=C([SiH2]C)CC1F: 278 ± 9, 75 ± 3